Loss of chloride, calculated (gas phase, no zero-point energy; relative to separate molecules; products in contact; closed-shell steps only)

barrier, reaction energy in kJ/mol
N=C([O-])CCCl | C=CC(=N)O.[Cl-] | 208 ± 2 | -14 ± 2
S[C@@]1(Br)C[C@@H](Cl)O1 | O=CCC(=[SH+])Br.[Cl-] | 177 ± 2 | 141 ± 2
N=C([O-])CCCl | C=CC(N)=O.[Cl-] | 226 ± 2 | -123 ± 2
C#C[C@@H](Br)N(C)[C@@](C)(N)Cl | C#CC(Br)[NH+](C)C(=C)N.[Cl-] | 316 ± 3 | 118 ± 3
F[C@@H](Cl)[C@@H]1CO1.N=NC1CCC1 | FCC1CO1.N#[N+]C1CCC1.[Cl-] | 291 ± 4 | 26 ± 4